Calculated reactions, lowest barriers found (gas phase, electronic energies; products apart; closed-shell steps only; machine-learned potential, ±2 kJ/mol)

Reactant: NOP(N)C#CO
Product: NOP([NH3+])C#C[O-]
Barrier: 92 kJ/mol
Reaction energy: -39 kJ/mol

Reactant: NOP(N)C#CO
Product: NO.NP=C=C=O
Barrier: 138 kJ/mol
Reaction energy: 10 kJ/mol

Reactant: NOP(N)C#CO
Product: NOC(O)=C=PN
Barrier: 186 kJ/mol
Reaction energy: 23 kJ/mol

Reactant: NOP(N)C#CO
Product: NOP(N)C=C=O
Barrier: 246 kJ/mol
Reaction energy: -139 kJ/mol


Reactant: CC(N)=C=NCCO
Product: C=N/C=C(/C)N.C=O
Barrier: 154 kJ/mol
Reaction energy: 10 kJ/mol

Reactant: CC(N)=C=NCCO
Product: C=CO.CC(N)C#N
Barrier: 168 kJ/mol
Reaction energy: -45 kJ/mol

Reactant: CC(N)=C=NCCO
Product: CC(N)C1=NCCO1
Barrier: 197 kJ/mol
Reaction energy: -140 kJ/mol

Reactant: CC(N)=C=NCCO
Product: C/C(N)=C1/NCCO1
Barrier: 236 kJ/mol
Reaction energy: -80 kJ/mol


Reactant: C[C@H]1NC=CS[C@@H]1F
Product: C/C=C/F.N=CC=S
Barrier: 236 kJ/mol
Reaction energy: 162 kJ/mol

Reactant: C[C@H]1NC=CS[C@@H]1F
Product: CC1N=C[CH-][SH+]C1F
Barrier: 245 kJ/mol
Reaction energy: 211 kJ/mol

Reactant: C[C@H]1NC=CS[C@@H]1F
Product: C=CC(F)S/C=C\N
Barrier: 337 kJ/mol
Reaction energy: 70 kJ/mol

Reactant: C[C@H]1NC=CS[C@@H]1F
Product: C/C(=C\F)NCC=S
Barrier: 356 kJ/mol
Reaction energy: 106 kJ/mol

Reactant: C[C@H]1NC=CS[C@@H]1F
Product: CC(C=S)N/C=C\F
Barrier: 371 kJ/mol
Reaction energy: 101 kJ/mol